Calculated start, saddle point and product (gas phase, electronic energies; machine-learned potential, ±0.02 eV)

C[C@@H]1O[C@@H]1C[C@H](F)N=N → C[C@H]1CC[C@H](F)N=NO1

18
reactant, positions in Å
C -0.775 0.384 -2.367
C -0.293 -0.760 -1.532
O -0.960 -0.980 -0.282
C 0.434 -0.620 -0.268
C 0.762 0.692 0.386
C 0.251 0.729 1.814
F 0.565 1.939 2.374
N 0.918 -0.307 2.605
N 0.300 -1.372 2.752
H -1.697 0.105 -2.874
H -0.977 1.265 -1.763
H -0.035 0.636 -3.124
H -0.115 -1.681 -2.078
H 1.077 -1.446 0.019
H 0.310 1.531 -0.139
H 1.842 0.840 0.407
H -0.835 0.601 1.857
H -0.640 -1.331 2.307

18
transition state, 2.50 eV above the reactant
C -1.127 0.312 -1.775
C -0.587 -0.908 -1.063
O -1.289 -1.269 0.089
C 0.628 -0.780 -0.209
C 1.047 0.576 0.297
C 0.207 0.999 1.486
F 0.645 2.183 1.991
N 0.351 -0.002 2.590
N 0.526 -1.152 2.340
H -2.100 0.072 -2.199
H -1.257 1.150 -1.092
H -0.464 0.616 -2.588
H -0.495 -1.738 -1.772
H 1.428 -1.478 -0.445
H 0.934 1.336 -0.476
H 2.084 0.559 0.630
H -0.859 1.061 1.272
H 0.462 -1.313 1.019

18
product, -0.22 eV relative to the reactant
C -0.960 -0.349 -1.866
C -0.371 -0.971 -0.619
O -1.309 -0.672 0.426
C 1.006 -0.423 -0.257
C 0.937 0.953 0.401
C 0.031 1.025 1.632
F 0.607 1.846 2.570
N -0.119 -0.279 2.282
N -0.749 -1.147 1.705
H -1.978 -0.702 -2.015
H -0.981 0.737 -1.786
H -0.365 -0.624 -2.734
H -0.313 -2.056 -0.738
H 1.619 -0.367 -1.157
H 0.594 1.708 -0.306
H 1.933 1.247 0.728
H -0.956 1.418 1.411
H 1.508 -1.116 0.419

Changing bonds at start, saddle and product (Å; atoms numbered as listed): O3-C4 1.44, 2.00, 2.43; N9-H18 1.04, 1.33, 2.60; O3-N9 3.31, 2.89, 1.48; C4-H18 2.88, 1.35, 1.09


CO/C=C\C(O)Cl → CO/C=C\C=O.Cl (loss of hydrogen chloride)

14
reactant, positions in Å
C -0.543 0.222 0.654
C -0.452 0.991 -0.431
C 0.416 0.657 -1.580
O 1.044 1.811 -2.021
O 0.156 -0.931 0.781
C -0.119 -1.649 1.975
Cl -0.596 -0.045 -2.936
H -1.183 0.488 1.487
H -1.031 1.900 -0.490
H 1.113 -0.143 -1.347
H 1.607 1.585 -2.765
H 0.539 -2.510 1.977
H -1.157 -1.983 1.993
H 0.084 -1.034 2.853

14
transition state, 0.97 eV above the reactant
C 0.510 -0.015 0.844
C 0.307 1.217 0.313
C -0.171 1.353 -1.005
O -0.306 2.538 -1.503
O 0.330 -1.120 0.154
C 0.520 -2.346 0.873
Cl -2.623 1.024 -1.839
H 0.818 -0.129 1.879
H 0.443 2.091 0.929
H -0.315 0.491 -1.637
H -1.017 2.420 -2.188
H 0.249 -3.138 0.186
H -0.130 -2.372 1.744
H 1.562 -2.446 1.168

14
product, -0.05 eV relative to the reactant
C 0.751 -0.022 0.903
C 0.409 1.181 0.408
C -0.441 1.330 -0.756
O -0.747 2.420 -1.221
O 0.373 -1.173 0.335
C 0.683 -2.343 1.086
Cl -2.611 1.616 -3.502
H 1.372 -0.108 1.789
H 0.772 2.072 0.895
H -0.820 0.410 -1.221
H -1.830 2.118 -2.583
H 0.445 -3.187 0.450
H 0.079 -2.383 1.992
H 1.742 -2.364 1.343

Bond lengths, start to saddle to product (Å; atoms in order): C3-Cl7 1.83, 2.61, 3.51; O4-H11 0.96, 0.99, 1.77; Cl7-H11 2.75, 2.16, 1.31